Loss of acetaldehyde, calculated (gas phase, no zero-point energy; closed-shell steps only; from a machine-learned potential)

barrier in kJ/mol
CC(=O)SCC#N>>CC=O.N#CC=S  498 ± 2
C=COC(O)=C=NN>>CC=O.NN=C=C=O  136 ± 2
CC/C=C(\O)C(C)=O>>CC=O.CCC=C=O  462 ± 1
C[C@H](O)[C@H](C)C(=S)Br>>C/C=C(/S)Br.CC=O  150 ± 2
C=COC(=C)C(C)(C)OCC>>C#CC(C)(C)OCC.CC=O  283 ± 2
COC(=O)CSC(C)=O>>CC=O.COC(=O)C=S  504 ± 3